Calculated start, saddle point and product (gas phase, electronic energies; from a machine-learned potential, ±0.5 kcal/mol)

CO[C@]1(C)CCO[C@H]1C → CC1=CCOC1C.CO (loss of methanol)

Reactant (Å):
C 0.77 1.24 -2.03
O 0.53 -0.06 -1.53
C 0.39 -0.18 -0.11
C 1.58 0.43 0.62
C 0.24 -1.68 0.11
C -1.20 -1.90 -0.31
O -1.90 -0.76 0.17
C -1.00 0.34 0.32
C -1.09 0.84 1.74
H 0.01 1.95 -1.68
H 1.76 1.61 -1.75
H 0.71 1.17 -3.11
H 1.59 1.51 0.54
H 2.50 0.04 0.19
H 1.55 0.16 1.67
H 0.96 -2.24 -0.47
H 0.36 -1.91 1.17
H -1.27 -1.97 -1.40
H -1.66 -2.79 0.13
H -1.31 1.13 -0.37
H -0.73 0.09 2.45
H -0.51 1.76 1.88
H -2.13 1.06 1.98

Transition state (Å), 67.7 kcal/mol above it:
C 0.95 1.07 -2.64
O 0.86 0.16 -1.57
C 0.39 -0.15 0.37
C 1.55 0.52 1.01
C 0.31 -1.52 0.02
C -1.17 -1.88 0.01
O -1.83 -0.62 -0.11
C -1.01 0.39 0.47
C -1.39 0.64 1.92
H 0.17 1.84 -2.56
H 1.92 1.56 -2.68
H 0.79 0.54 -3.59
H 1.54 1.59 0.81
H 2.48 0.10 0.65
H 1.50 0.38 2.09
H 0.62 -1.05 -1.19
H 1.06 -2.22 0.35
H -1.47 -2.49 -0.83
H -1.47 -2.39 0.94
H -1.14 1.29 -0.12
H -1.23 -0.26 2.52
H -0.81 1.45 2.34
H -2.45 0.90 1.97

Product (Å), at +10.2 kcal/mol:
C 0.12 0.61 -2.93
O 1.28 0.72 -2.12
C 0.57 -0.32 0.84
C 1.76 0.26 1.53
C 0.42 -1.53 0.30
C -0.95 -1.66 -0.29
O -1.58 -0.41 -0.03
C -0.70 0.46 0.67
C -1.34 0.90 1.98
H -0.79 0.69 -2.34
H 0.15 1.44 -3.64
H 0.11 -0.32 -3.50
H 2.05 1.20 1.06
H 2.61 -0.43 1.49
H 1.54 0.47 2.57
H 1.22 0.06 -1.43
H 1.16 -2.31 0.28
H -0.93 -1.85 -1.37
H -1.53 -2.47 0.18
H -0.52 1.35 0.05
H -1.48 0.04 2.63
H -0.71 1.63 2.49
H -2.31 1.35 1.79

Bond lengths, start to saddle to product (Å; atoms in order): O2–C3 1.43, 2.02, 3.22; C5–H16 1.09, 1.33, 2.48; O2–H16 2.46, 1.30, 0.96


O/C=C(\O)[SiH2]C(O)CO → O/C=C(\O)[SiH](O)CCO

Reactant (Å):
O -0.53 -3.03 1.86
C -0.92 -1.76 1.60
C -0.06 -0.75 1.41
O 1.30 -1.12 1.41
Si -0.55 0.97 0.96
C -0.40 1.28 -0.90
O -1.52 0.63 -1.50
C 0.89 0.75 -1.48
O 0.83 0.99 -2.89
H 0.43 -3.03 1.88
H -1.98 -1.63 1.56
H 1.80 -0.45 1.88
H 0.39 1.89 1.65
H -1.93 1.22 1.38
H -0.44 2.36 -1.09
H -1.34 0.62 -2.45
H 0.97 -0.33 -1.29
H 1.75 1.26 -1.04
H 1.47 0.44 -3.33

Transition state (Å), 54.6 kcal/mol above it:
O -0.19 -3.23 1.46
C -0.71 -2.04 1.06
C -0.10 -0.86 1.25
O 1.13 -0.95 1.91
Si -0.75 0.81 0.75
C -0.09 1.56 -0.80
O -1.99 0.36 -0.40
C 0.86 0.93 -1.72
O 0.99 1.68 -2.92
H 0.64 -3.03 1.91
H -1.68 -2.13 0.59
H 1.42 -0.05 2.07
H 0.57 1.52 1.37
H -1.66 1.61 1.59
H -0.40 2.56 -1.09
H -1.86 -0.47 -0.87
H 0.57 -0.11 -1.90
H 1.81 0.89 -1.16
H 1.63 1.25 -3.48

Product (Å), at -44.7 kcal/mol:
O 0.08 -3.11 1.70
C -0.63 -2.05 1.24
C -0.17 -0.79 1.23
O 1.14 -0.66 1.70
Si -1.11 0.63 0.49
C 0.08 1.61 -0.55
O -2.40 0.05 -0.33
C 0.81 0.80 -1.60
O 1.67 1.67 -2.32
H 0.92 -2.76 2.02
H -1.61 -2.31 0.87
H 1.30 0.24 1.99
H 0.82 2.09 0.10
H -1.68 1.51 1.53
H -0.47 2.43 -1.04
H -2.23 -0.56 -1.05
H 0.09 0.33 -2.28
H 1.38 0.00 -1.12
H 2.18 1.16 -2.94

Changing bonds at start, saddle and product (Å; atoms numbered as listed): Si5–H13 1.48, 1.62, 2.45; C6–O7 1.43, 2.29, 2.94; Si5–O7 2.67, 1.76, 1.64; C6–H13 2.74, 2.27, 1.09


FCO/C=N\C=S → O=C/N=C\SCF ([1,5] shift of a group)

Reactant (Å):
F -1.06 0.34 -2.44
C -0.73 0.29 -1.13
O -0.35 -1.04 -0.90
C 0.52 -1.34 0.07
N 1.01 -0.61 0.99
C 0.63 0.60 1.47
S -0.83 0.96 2.13
H 0.10 0.97 -0.95
H -1.60 0.54 -0.53
H 0.84 -2.37 -0.02
H 1.44 1.32 1.51

Transition state (Å), 50.5 kcal/mol above it:
F -1.82 0.87 -1.89
C -1.07 0.44 -0.92
O 0.13 -1.25 -1.22
C 0.71 -1.38 -0.12
N 1.15 -0.45 0.72
C 0.76 0.64 1.31
S -0.78 1.34 1.49
H -0.12 0.92 -0.86
H -1.54 -0.27 -0.28
H 0.99 -2.39 0.18
H 1.56 1.20 1.78

Product (Å), at -5.7 kcal/mol:
F -2.61 0.97 -0.59
C -1.34 0.45 -0.53
O 1.00 -0.97 -1.35
C 1.00 -1.32 -0.19
N 1.38 -0.51 0.87
C 0.95 0.67 1.10
S -0.38 1.60 0.49
H -0.93 0.37 -1.53
H -1.39 -0.52 -0.04
H 0.81 -2.35 0.11
H 1.48 1.26 1.85

Bond lengths, start to saddle to product (Å; atoms in order): C2–O3 1.41, 2.09, 2.86; C2–S7 3.33, 2.59, 1.81